Reactions found by calculation (electronic energies, gas phase; products apart; ±0.5 kcal/mol)

reactant: N#C/[CH:1]=C/[N+](=O)[O-:2]
product: N#C[CH:1]1C=[N+]([O-])[O:2]1
bonds: formed C1-O2
barrier: 52 kcal/mol
reaction energy: 24 kcal/mol

reactant: N#C/[CH:1]=[CH:2]/[N+:3](=O)[O-:4]
product: N#C[C:1]#[CH:2].O=[N:3][OH:4]
bonds: broken C1-H5, C2-N3; formed O4-H5
barrier: 57 kcal/mol
reaction energy: 28 kcal/mol

reactant: N#C/C=[CH:1]/[N+:2]([O-])=[O:3]
product: N#C/C=[CH:1]/[O:3][N:2]=O
bonds: broken C1-N2; formed C1-O3
barrier: 57 kcal/mol
reaction energy: -5 kcal/mol

reactant: N#C/C=[CH:1]/[N+](=O)[O-:2]
product: N#CC=[C:1]=[N+]([O-])[OH:2]
bonds: broken C1-H3; formed O2-H3
barrier: 62 kcal/mol
reaction energy: 39 kcal/mol